Partners for CS(=O)C=N: lowest computed barriers found (electronic energies, gas phase; relative to separate molecules; products apart, ions in contact; closed-shell steps only; machine-learned potential)

barrier and reaction energy in kcal/mol
methylenetrimethylphosphorane → CS(=O)/C=N/P(C)(C)(C)C   7.4 ± 0.7   -10.1 ± 0.7
ozone → C#N.CS(=O)OOO   14.1 ± 1.1   -46.1 ± 1.1
formic acid → CS(=O)C(N)OC=O   14.9 ± 0.6   -12.3 ± 0.6
furan → CS(=O)C1NC2C=CC1O2   21.7 ± 0.7   -2.9 ± 0.7
hydroxyborane → B[O-].C[S+](O)C=N   25.4 ± 0.5   24.9 ± 0.5
ammonia → CSO.N=CN   29.1 ± 0.4   -8.7 ± 0.4
phenol → CS(=O)C1NC2C=CC1C(O)=C2   36.5 ± 0.8   11.0 ± 0.9
methanethiol → CSN[CH-][S+](C)O   37.8 ± 0.5   19.9 ± 0.5
N,N-dimethylvinylamine → CN(C)/C=C\N[CH-][S+](C)O   57.8 ± 0.8   13.6 ± 0.7